Calculated relative energies of isomers, eV (gas phase, no zero-point energy; best shapes found)

| isomer | energy |
|---|---|
| CC(=O)CC(=O)/C=C\O | 0.00 |
| O=CCCC(=O)/C=C\O | 0.19 ± 0.02 |
| O=C(/C=C\O)/C=C\CO | 0.71 ± 0.02 |
| O=C(/C=C\O)CC1CO1 | 1.23 ± 0.02 |
| O=C/C=C(\O)CC1CO1 | 1.26 ± 0.02 |
| O/C=C\C(O)=C/C1CO1 | 1.91 ± 0.02 |

| isomer | energy |
|---|---|
| CC(C)[C@]1([C@H](C)[SiH2]Br)CS1 | 0.00 |
| CC[C@@](Br)(C=S)[C@H](C)C[SiH3] | 1.66 ± 0.03 |
| CC(C)[C@](Br)(C=S)[C@H](C)[SiH3] | 1.70 ± 0.03 |
| C=C(C)[C@](Br)(CS)[C@H](C)[SiH3] | 1.76 ± 0.03 |

| isomer | energy |
|---|---|
| NC(=O)/C=C(\O)CC(F)(F)F | 0.00 |
| NC(=O)CC(=O)CC(F)(F)F | 0.14 ± 0.03 |
| N/C(O)=C\C(=O)CC(F)(F)F | 0.42 ± 0.03 |
| N=C(O)/C=C(\O)CC(F)(F)F | 0.61 ± 0.03 |
| NC(O)=C=C(O)CC(F)(F)F | 2.09 ± 0.03 |

| isomer | energy |
|---|---|
| CCC[C@]1(C)/C(=C\N)[C@@H]1C | 0.00 |
| CCCC1(CC)C/C1=C\N | 0.02 ± 0.03 |
| CCCC(C)(C#CN)CC | 0.03 ± 0.03 |